Reactions found by calculation (gas phase, electronic energies; reactants and products apart; closed-shell steps only; from a machine-learned potential)

CN[C@@:3]1(C(C)C)[C@@H]([BH2:1])[CH2:2]1 → C/[NH+]=[C:3](\C(C)C)C1[BH2-:1][CH2:2]1 ([1,3] shift of a group): broken C2-C3; formed B1-C2; activation energy 19.3 ± 0.6 kcal/mol   reaction energy -11.6 ± 0.6 kcal/mol

---

CS[C@H](C)[C@H:2]([O:1]C)[CH3:3] → CSC(C)[CH:2]=[CH2:3].C[OH:1] (loss of methanol): broken O1-C2, C3-H4; formed O1-H4; activation energy 68.5 ± 0.6 kcal/mol   reaction energy 17.1 ± 0.6 kcal/mol

CS[C@H:5](C)[C@H:3]([O:2][CH3:1])[CH3:4] → CS[C:5](C)([CH:3]=[O:2])[CH3:4].[CH4:1] (loss of methane): broken C1-O2, C3-C4, C5-H6; formed C1-H6, C4-C5; activation energy 87.4 ± 0.6 kcal/mol   reaction energy -3.8 ± 0.6 kcal/mol

---

CCCB(N)/C([OH:1])=[N:2]\C → CCCB(N)C(=[O:1])[NH:2]C ([1,3] hydrogen shift): broken O1-H3; formed N2-H3; activation energy 31.0 ± 0.6 kcal/mol   reaction energy -13.5 ± 0.6 kcal/mol

---

CC1([N:3]=[O:4])O[CH2:2]C=[C:1]1C → C[C@]12O[CH:2]=C[C@@:1]1(C)[N:3]2[OH:4] (rearrangement): broken C2-H5; formed C1-N3, O4-H5; activation energy 36.5 ± 0.6 kcal/mol   reaction energy 5.7 ± 0.6 kcal/mol

CC1=C[CH2:1]O[C:2]1(C)[N:3]=O → Cc1c[cH:1]o[c:2]1C.O=[NH:3] (fragmentation): broken C1-H4, C2-N3; formed N3-H4; activation energy 37.0 ± 2.2 kcal/mol   reaction energy 11.0 ± 2.1 kcal/mol

CC1=CCO[C:1]1([CH3:2])[N:3]=O → CC1=CCO[C:1]1=[CH2:2].O=[NH:3] (fragmentation): broken C1-N3, C2-H4; formed N3-H4; activation energy 45.1 ± 2.1 kcal/mol   reaction energy 24.5 ± 0.6 kcal/mol

C[C:1]1=C[CH2:2][O:3][C:4]1(C)[N:5]=O → C[C:1](C=[CH2:2])([C:4](C)=[O:3])[N:5]=O (rearrangement): broken C2-O3, C4-N5; formed C1-N5; activation energy 48.0 ± 2.1 kcal/mol   reaction energy 4.2 ± 0.6 kcal/mol

---

CC(=[N:3]N(C)[CH:2]=[CH2:1])[CH3:4] → CC([N:3]1N(C)[CH:2]1[CH3:1])=[CH2:4] (rearrangement): broken C4-H5; formed C1-H5, C2-N3; activation energy 49.8 ± 0.6 kcal/mol   reaction energy 13.4 ± 0.6 kcal/mol

C=CN(C)[N:1]=C(C)[CH3:2] → C=CN(C)[NH:1]C(C)=[CH2:2] ([1,3] hydrogen shift): broken C2-H3; formed N1-H3; activation energy 64.0 ± 0.6 kcal/mol   reaction energy 7.5 ± 0.6 kcal/mol

C=C[N:1](N=C(C)[CH3:3])[CH3:2] → C=C/[N:1]=N/C(C)=[CH2:3].[CH4:2] (loss of methane): broken N1-C2, C3-H4; formed C2-H4; activation energy 73.0 ± 2.1 kcal/mol   reaction energy 14.4 ± 0.6 kcal/mol

---

CN(N)[C:1](Cl)([Cl:2])[CH:3]1NCN1 → CN(N)[C:1](Cl)=[C:3]1NCN1.[ClH:2] (loss of hydrogen chloride): broken C1-Cl2, C3-H4; formed Cl2-H4; activation energy 28.2 ± 0.7 kcal/mol   reaction energy 12.7 ± 0.7 kcal/mol

CN(N)C(Cl)(Cl)[CH:1]1[NH:2][CH2:3][NH:4]1 → CN(N)C(Cl)(Cl)[CH:1]=[NH:2].[CH2:3]=[NH:4] (retro-[2+2] cycloaddition): broken C1-N4, N2-C3; activation energy 51.7 ± 0.8 kcal/mol   reaction energy 8.4 ± 0.7 kcal/mol

---

O=NC1=C=[N:1][CH:2]2C=C12 → O=NC(C#[N:1])=C1C=[CH:2]1 (ring opening): broken N1-C2; activation energy 8.6 ± 2.1 kcal/mol   reaction energy -71.7 ± 2.2 kcal/mol

---

ClCC1=CC[CH2:2]1.N#CO[C:1]C#N → N#CO[C@H:1](C#N)[C@H:2]1CC=C1CCl (addition): broken C2-H3; formed C1-C2, C1-H3; activation energy 1.9 ± 0.8 kcal/mol   reaction energy -88.0 ± 0.8 kcal/mol